Computed reactant, transition state and product (electronic energies, gas phase; machine-learned potential, ±0.4 kcal/mol)

CS[C@]12C=NC[C@H]1N2C → C=NC1CNC=C1SC

19
reactant, positions in Å
C 0.09 2.88 -0.13
S -1.42 1.90 -0.03
C -0.68 0.29 -0.08
C -0.53 -0.44 -1.37
N -0.64 -1.72 -1.31
C -0.95 -2.09 0.08
C -0.94 -0.82 0.90
N 0.30 -0.05 0.96
C 1.56 -0.69 0.61
H 0.75 2.61 0.69
H -0.20 3.92 -0.04
H 0.60 2.73 -1.08
H -0.33 0.06 -2.31
H -1.94 -2.56 0.09
H -0.23 -2.83 0.41
H -1.61 -0.69 1.74
H 1.95 -1.17 1.50
H 2.26 0.09 0.31
H 1.50 -1.43 -0.19

19
transition state, 39.0 kcal/mol above the reactant
C -0.31 2.89 -0.87
S -1.47 1.94 0.13
C -0.84 0.35 -0.05
C -0.26 -0.28 -1.15
N 0.12 -1.55 -0.91
C -0.68 -1.94 0.28
C -0.78 -0.64 1.07
N 0.53 -0.06 1.39
C 1.54 -0.90 1.08
H 0.70 2.72 -0.50
H -0.57 3.94 -0.75
H -0.38 2.62 -1.92
H 0.06 0.22 -2.06
H -1.67 -2.26 -0.06
H -0.21 -2.77 0.81
H -1.52 -0.58 1.86
H 1.51 -1.91 1.48
H 2.53 -0.45 1.08
H 1.23 -1.32 -0.16

19
product, -5.3 kcal/mol relative to the reactant
C -0.59 2.78 -1.47
S -0.99 2.11 0.15
C -0.52 0.46 -0.08
C -0.01 -0.16 -1.15
N 0.14 -1.56 -0.99
C -0.45 -1.87 0.32
C -0.61 -0.53 1.07
N 0.37 -0.13 2.08
C 1.44 -0.79 2.21
H 0.47 2.69 -1.67
H -0.87 3.83 -1.45
H -1.16 2.27 -2.24
H 0.25 0.29 -2.10
H -1.45 -2.28 0.15
H 0.13 -2.61 0.85
H -1.58 -0.49 1.56
H 1.70 -1.68 1.64
H 2.17 -0.45 2.94
H 1.10 -1.86 -1.09

Bond lengths, start to saddle to product (Å; atoms in order): C3–N8 1.47, 2.03, 2.41; C9–H19 1.09, 1.34, 3.49; N5–H19 2.43, 1.36, 1.01


C#C[SiH3] → C=C=[SiH2] ([1,3] hydrogen shift)

7
reactant, positions in Å
C 1.60 -0.70 -0.89
C 0.63 -0.27 -0.32
Si -0.85 0.36 0.54
H 2.46 -1.07 -1.40
H -1.06 1.77 0.18
H -2.02 -0.43 0.14
H -0.65 0.25 2.00

7
transition state, 65.3 kcal/mol above the reactant
C 0.87 -0.23 -0.51
C 0.53 -1.36 0.17
Si -0.71 -0.12 0.65
H 1.45 -0.16 -1.43
H 0.54 0.88 -0.29
H -2.06 -0.09 0.07
H -0.50 1.01 1.57

7
product, 22.0 kcal/mol relative to the reactant
C 1.46 -0.02 -0.48
C 0.22 -0.03 -0.04
Si -1.37 -0.00 0.54
H 1.69 -0.17 -1.52
H 2.30 0.13 0.20
H -2.04 -1.23 0.98
H -2.14 1.24 0.57

Changing bonds at start, saddle and product (Å; atoms numbered as listed): Si3–H5 1.47, 1.85, 3.68; C1–H5 3.79, 1.18, 1.08